Computed reactions and their energies (gas phase, electronic energies; products apart; closed-shell steps only; ±2 kJ/mol)

c1cc[c:2]([SiH3:3])[n:1]c1 → c1cc[c-:2][n+:1]([SiH3:3])c1 ([1,2] shift of a group): broken C2-Si3; formed N1-Si3; ΔE 134 kJ/mol

c1c[cH:2]c([SiH3:3])n[cH:1]1 → C1=C[CH:2]2C(=N[CH2:1]1)[SiH2:3]2 (rearrangement): broken Si3-H4; formed C1-H4, C2-Si3; ΔE 231 kJ/mol

c1c[n:2]c([SiH3:3])c[cH:1]1 → C1=C[N:2]2C(=C[CH2:1]1)[SiH2:3]2 (rearrangement): broken Si3-H4; formed C1-H4, N2-Si3; ΔE 159 kJ/mol

[SiH3]c1nc[cH:1]c[cH:2]1 → [SiH3]C1=NC=[C:1]=C[CH2:2]1 (rearrangement): broken C1-H3; formed C2-H3; ΔE 317 kJ/mol


CNC(=[NH:1])[CH2:2]C#CO → CN/C([NH2:1])=[CH:2]\C#CO ([1,3] hydrogen shift): broken C2-H3; formed N1-H3; ΔE 20 kJ/mol

CNC(=N)C[C:1]#C[OH:2] → CNC(=N)C[CH:1]=C=[O:2] (rearrangement): broken O2-H3; formed C1-H3; ΔE -124 kJ/mol

C[NH:1][C:2](=N)[CH2:3]C#[C:4]O → C[N:1]=[C:2]=N.O[CH:4]=C=[CH2:3] (fragmentation): broken N1-H5, C2-C3; formed C4-H5; ΔE 77 kJ/mol

CNC(C[C:2]#[C:3]O)=[NH:1] → CNC1=[N:1][C:3](O)=[CH:2]C1 (rearrangement): broken N1-H4; formed N1-C3, C2-H4; ΔE -183 kJ/mol